Calculated reactions (electronic energies, gas phase; relative to separate molecules; from a machine-learned potential, ±2 kcal/mol)

reaction, barrier (kcal/mol)
O=C=C=C(N=O)N1OO1.O=CCC(O)F>>O=C=C1O[C@H](C[C@@H](O)F)ON=C1N1OO1,16.3
O=C=C=C(N=O)N1OO1.O=CCC(O)F>>O=N[C@]1(N2OO2)C#CO[C@@H](C[C@H](O)F)O1,39.9